Calculated reactions, lowest barriers found (gas phase, no zero-point energy; reactants and products apart; closed-shell steps only)

**C#CCc1ccc(OC)cc1**

| product | barrier (kcal/mol) | reaction energy (kcal/mol) |
|---|---|---|
| C#C[C@@H]1[C@@H]2C=C(OC)C=C[C@H]12 | 77 ± 2 | +34 ± 1 |

* * *

**NC1(S)CC2=C1COC2**

| product | barrier (kcal/mol) | reaction energy (kcal/mol) |
|---|---|---|
| C=C1COC/C1=C(\N)S | 27 ± 1 | -24 ± 1 |
| [NH3+]C1([S-])CC2=C1COC2 | 32 ± 1 | +20 ± 1 |
| C=C1COC/C1=C(/N)S | 34 ± 1 | -25 ± 1 |
| N=C1CC2=C1COC2.S | 38 ± 1 | +13 ± 1 |
| NC(=S)CC1=CCOC1 | 44 ± 1 | -40 ± 1 |
| N[C@]12C[C@@H]3COC[C@@]31S2 | 56 ± 1 | -17 ± 1 |

* * *

**C=C([C@@H](C)O)[C@H](C=O)CC**

| product | barrier (kcal/mol) | reaction energy (kcal/mol) |
|---|---|---|
| C#CC(C)O.CC/C=C\O | 71 ± 1 | +47 ± 1 |
| CCC1=C(C(C)O)COC1 | 73 ± 1 | +1 ± 1 |
| C=C(/C(=C\O)CC)C(C)O | 74 ± 1 | +2 ± 1 |
| C=C(/C(=C/O)CC)C(C)O | 74 ± 1 | +5 ± 1 |
| C=CC(C=O)CC.CC=O | 90 ± 1 | +15 ± 1 |

* * *

**C#CCCF**

| product | barrier (kcal/mol) | reaction energy (kcal/mol) |
|---|---|---|
| C#CC=C.F | 62 ± 1 | +11 ± 1 |
| C=C1CC1F | 79 ± 2 | +9 ± 1 |
| C=C=CCF | 80 ± 1 | 0 ± 1 |
| FC=C1CC1 | 81 ± 1 | +6 ± 1 |
| C#CC(C)F | 93 ± 1 | 0 ± 1 |
| C#C.C=CF | 119 ± 1 | +28 ± 1 |

* * *

**CCC1=C(C#CSS)CCC1**

| product | barrier (kcal/mol) | reaction energy (kcal/mol) |
|---|---|---|
| CCC1=C(C=C=S=S)CCC1 | 47 ± 1 | +6 ± 1 |
| SSC=C=C1CCCC12CC2 | 66 ± 2 | +10 ± 1 |
| CCC1=CCCC1=C=CSS | 78 ± 1 | -2 ± 1 |
| CC[C@]12C[C@H]1CC2=C=CSS | 98 ± 1 | +32 ± 1 |

* * *

**C=C/N=C(\F)Br.CPC(C)O**

| product | barrier (kcal/mol) | reaction energy (kcal/mol) |
|---|---|---|
| C/C=N\[C@](F)(Br)O[C@H](C)PC | 38 ± 1 | -21 ± 1 |

* * *

**C=CC#CCN(C)C**

| product | barrier (kcal/mol) | reaction energy (kcal/mol) |
|---|---|---|
| CC=C=C=CN(C)C | 67 ± 1 | +2 ± 1 |

* * *

**CC#CC#CCC(C)=O**

| product | barrier (kcal/mol) | reaction energy (kcal/mol) |
|---|---|---|
| CC#CC#C/C=C(\C)O | 62 ± 1 | +4 ± 1 |
| CC#CC1=C=CC(C)O1 | 70 ± 1 | +44 ± 1 |
| C=C(O)CC#CC#CC | 71 ± 1 | +11 ± 1 |
| C=C=CC#CC.C=C=O | 72 ± 1 | +33 ± 1 |
| C=C=C=C=CCC(C)=O | 83 ± 1 | +11 ± 1 |
| C=C=O.CC#CC#CC | 89 ± 1 | +26 ± 1 |